Calculated reactions, lowest barriers found (electronic energies, gas phase; relative to separate molecules; from a machine-learned potential)

Reactant: C=CC=C.N#Cc1ccncc1
Product: C=C[C@@H]1C[C@@H]2C=N[C@H]1C=C2C#N
Reaction energy: -4.9 ± 0.8 kcal/mol
Barrier: 28.2 ± 0.8 kcal/mol

Reactant: C=CC=C.N#Cc1ccncc1
Product: C1=CCC(c2ccncc2)=NC1
Reaction energy: -25.4 ± 0.8 kcal/mol
Barrier: 28.6 ± 0.8 kcal/mol

Reactant: C=CC=C.N#Cc1ccncc1
Product: N#CC1=CC=N[C@@H]2CC=CC[C@H]12
Reaction energy: -13.8 ± 0.8 kcal/mol
Barrier: 34.0 ± 0.9 kcal/mol

Reactant: C=CC=C.N#Cc1ccncc1
Product: N#C[C@@]12C=CN=C[C@@H]1CC=CC2
Reaction energy: -11.0 ± 0.9 kcal/mol
Barrier: 34.5 ± 0.9 kcal/mol

Reactant: C=CC=C.N#Cc1ccncc1
Product: C=C=CCC(=N)c1ccncc1
Reaction energy: 3.6 ± 0.8 kcal/mol
Barrier: 46.9 ± 0.9 kcal/mol

Reactant: C=CC=C.N#Cc1ccncc1
Product: C=C[C@@H]1CN=C=C2C=CN=C[C@H]21
Reaction energy: 43.9 ± 0.9 kcal/mol
Barrier: 56.3 ± 0.9 kcal/mol

Reactant: C=CC=C.N#Cc1ccncc1
Product: C=CC(=C)C1C=NC=CC1=C=N
Reaction energy: 29.4 ± 0.8 kcal/mol
Barrier: 85.8 ± 0.9 kcal/mol

Reactant: C=CC=C.CC(=O)OC#N
Product: CC(=O)OC1=NCC=CC1
Reaction energy: -41.3 ± 0.7 kcal/mol
Barrier: 26.0 ± 0.7 kcal/mol

Reactant: C=CC=C.CC(=O)OC#N
Product: CC1(OC#N)CC=CCO1
Reaction energy: -18.6 ± 0.7 kcal/mol
Barrier: 28.1 ± 0.7 kcal/mol

Reactant: C=CC=C.CC(=O)OC#N
Product: C=CC(CC(C)=O)OC#N
Reaction energy: -11.5 ± 0.7 kcal/mol
Barrier: 34.5 ± 0.7 kcal/mol

Reactant: C=CC=C.CC(=O)OC#N
Product: C=CCCOC(=C)OC#N
Reaction energy: 11.9 ± 0.7 kcal/mol
Barrier: 48.3 ± 0.7 kcal/mol

Reactant: C=CC=C.CC(=O)OC#N
Product: C/C=C\CCC(=O)OC#N
Reaction energy: -21.3 ± 0.7 kcal/mol
Barrier: 52.5 ± 2.1 kcal/mol